Calculated reactions, lowest barriers found (gas phase, no zero-point energy; ±0.9 kcal/mol)

Reactions of F[B-](F)(F)[O+]1CC1c1cccs1

| product | barrier (kcal/mol) | reaction energy (kcal/mol) | kind |
|---|---|---|---|
| FCC(OB(F)F)c1cccs1 | 44.0 | -8.7 |  |